Isomers by computed energy, eV (gas phase, no zero-point energy; best shapes found)

CCCOC(=O)OCCOC < COCCOC1(O)CCCO1 < CCCO[C@@H]1OC[C@@H](OC)O1 < COCCOC1OCCCO1
0.00, 0.55 ± 0.02, 0.66 ± 0.02, 1.17 ± 0.02

---

CC1(C)CCC(C=O)O1 < CC1(C)CCOC=CO1 < C=CC(C)(C)OCC=O
0.00, 0.85 ± 0.02, 1.01 ± 0.02

---

COCOC(=O)OC < COC(=O)COCO < COC1(O)COCO1 < COCOC1(O)CO1
0.00, 0.10 ± 0.01, 0.46 ± 0.01, 1.48 ± 0.01

---

CC(C)COC(=O)OCC(N)=O < CC(C)COC(=O)OCC(=N)O < CC(C)COC1(O)OCC(=N)O1 < CC(C)COC(=O)O/C=C(\N)O
0.00, 0.52 ± 0.04, 1.10 ± 0.04, 1.13 ± 0.04

---

CCSCOC(=O)CC < CC[C@@]1(O)OCS[C@H]1C ≈ CCC1(O)CCSCO1 < CCC(=O)CCSCO < CC/C(O)=C\CSCO < C=CC(O)(CC)OCS
0.00, 0.16 ± 0.03, 0.16 ± 0.03, 0.48 ± 0.03, 0.94 ± 0.03, 1.23 ± 0.03

---

CCC1=CC(C)CC1=O < C=C/C=C(/CC)C1CO1 < C/C=C/C(CC)=C1\CO1 < CCC1=C[C@@H](C)[C@@]12CO2
0.00, 2.18 ± 0.02, 2.38 ± 0.02, 2.42 ± 0.02